Lowest calculated barriers found (electronic energies, gas phase; products apart; closed-shell steps only; ±0.7 kcal/mol)

reaction, barrier, reaction energy (kcal/mol)
CC(N)(C#N)OC(F)(F)F>>CC(=N)C#N.OC(F)(F)F,32.6,+7.9
CC(N)(C#N)OC(F)(F)F>>C=C(C#N)OC(F)(F)F.N,77.5,+22.4
N#CC(N)(CO)Cc1ccncc1>>N#C[C@]1(CO)C[C@@]2(C=CN=CC2)N1,92.3,+38.8